Calculated barriers (gas phase, no zero-point energy; relative to separate molecules; from a machine-learned potential)

C=CC(=C)Br.CN1CCC1=S

| product | barrier (kcal/mol) | kind |
|---|---|---|
| CN1CCC12CC(Br)=CCS2 | 26.9 ± 0.8 | [4+2] cycloaddition |
| [CH2-][N+]1=C(SC/C=C(\C)Br)CC1 | 35.1 ± 0.8 | addition |
| C=C=C(Br)CSC1CCN1C | 49.0 ± 0.8 | addition |
| C/C=C(/Br)CSC1=[N+](C)[CH-]C1 | 49.6 ± 2.2 | addition |
| C/C=C(/Br)CC1CN(C)C1=S | 56.6 ± 2.1 | addition |
| CN1CCC(=S)C/C=C(\Br)C1 | 57.6 ± 0.8 |  |